Calculated reaction energies (gas phase, no zero-point energy; products apart; machine-learned potential, ±0.8 kcal/mol)

reactant: CC(=O)C=C=C(Cl)C(C)CO
product: C/C=C(Cl)/C=C/C(C)=O.C=O
reaction energy: +3.8 kcal/mol

reactant: CC(=O)C=C=C(Cl)C(C)CO
product: CC(=O)/C=C/[C@]1(Cl)[C@H](C)[C@@H]1O
reaction energy: -3.9 kcal/mol

reactant: CC(=O)C=C=C(Cl)C(C)CO
product: CC(=O)/C=C1/OC[C@@H](C)[C@@H]1Cl
reaction energy: -28.4 kcal/mol

reactant: CC(=O)C=C=C(Cl)C(C)CO
product: CC(=O)C=C=C=C(C)CO.Cl
reaction energy: +22.7 kcal/mol

reactant: CC(=O)C=C=C(Cl)C(C)CO
product: C#C[C@@H](Cl)[C@H](C)CO.C=C=O
reaction energy: +34.7 kcal/mol

reactant: CC(=O)C=C=C(Cl)C(C)CO
product: C=O.CCC(Cl)=C=CC(C)=O
reaction energy: +20.8 kcal/mol